Calculated reaction energies (gas phase, no zero-point energy; reactants and products apart; closed-shell steps only)

# CC1CCC(O)=C1O
- C[C@@H]1CCC(=O)[C@H]1O: reaction energy -44 ± 1 kJ/mol
- C[C@@H]1CCC(=O)[C@@H]1O: reaction energy -41 ± 1 kJ/mol
- C.OC1=CCC=C1O: reaction energy 67 ± 1 kJ/mol
- CCC(C)C(O)=C=O: reaction energy 93 ± 1 kJ/mol

# C#C/C(N[SiH2]O)=C(\C)SC
- C=C=C(N[SiH2]O)C(=C)SC: reaction energy 16 ± 3 kJ/mol
- C.C#C/C(=N\[SiH2]O)C(C)=S: reaction energy 95 ± 3 kJ/mol
- C#C.CSC(C)=C=N[SiH2]O: reaction energy 150 ± 3 kJ/mol

# C=C1NC1=C.N=NOC(=N)N
- C=C1N=C1C.N#N.N=C(N)O: reaction energy -365 ± 3 kJ/mol
- C=C1N=C1CNNOC(=N)N: reaction energy -44 ± 3 kJ/mol

# C=C[C@@H](N)[C@H](P)CC
- C/C=C\N.CCC=P: reaction energy 68 ± 2 kJ/mol
- CC[C@H]1P[C@H](C)[C@H]1N: reaction energy -42 ± 2 kJ/mol
- C=C/C=C(/P)CC.N: reaction energy 36 ± 2 kJ/mol
- CC[C@H]1PCC[C@H]1N: reaction energy -98 ± 2 kJ/mol